Calculated reactions, lowest barriers found (gas phase, electronic energies; products apart)

reactant: FC(F)(F)Oc1cnc[nH]1
product: FC(F)(F)OC1=NCN=C1
barrier: 205 ± 3 kJ/mol
reaction energy: 31 ± 3 kJ/mol

reactant: FC(F)(F)Oc1cnc[nH]1
product: FC(F)(F)OC1C=NC=N1
barrier: 224 ± 3 kJ/mol
reaction energy: 72 ± 3 kJ/mol

reactant: FC(F)(F)Oc1cnc[nH]1
product: Fc1cnc[nH]1.O=C(F)F
barrier: 347 ± 3 kJ/mol
reaction energy: 47 ± 3 kJ/mol

reactant: c1c[nH]cn1
product: C1=NCN=C1
barrier: 213 ± 2 kJ/mol
reaction energy: 69 ± 2 kJ/mol

reactant: c1c[nH]cn1
product: C1=NC=NC1
barrier: 216 ± 2 kJ/mol
reaction energy: 69 ± 1 kJ/mol

reactant: c1c[nH]cn1
product: [C-]#[N+]/C=C\N
barrier: 344 ± 2 kJ/mol
reaction energy: 142 ± 2 kJ/mol

reactant: c1ccc(-c2cnc[nH]2)cc1
product: C1=NCN=C1c1ccccc1
barrier: 210 ± 3 kJ/mol
reaction energy: 59 ± 3 kJ/mol

reactant: CC(C)c1cnc[nH]1
product: CC(C)C1=NCN=C1
barrier: 212 ± 2 kJ/mol
reaction energy: 57 ± 2 kJ/mol

reactant: CC(C)c1cnc[nH]1
product: CC(C)C1C=NC=N1
barrier: 213 ± 2 kJ/mol
reaction energy: 71 ± 2 kJ/mol

reactant: CC(C)c1cnc[nH]1
product: C[C@@H]1C[C@@]12C=NCN2
barrier: 370 ± 2 kJ/mol
reaction energy: 152 ± 2 kJ/mol

reactant: CC(C)c1cnc[nH]1
product: CC(C)=C1C=NCN1
barrier: 391 ± 2 kJ/mol
reaction energy: 91 ± 2 kJ/mol

reactant: [SiH3]c1cnc[nH]1
product: [SiH3]C1C=NC=N1
barrier: 215 ± 2 kJ/mol
reaction energy: 68 ± 2 kJ/mol

reactant: [SiH3]c1cnc[nH]1
product: [SiH3]C1=NCN=C1
barrier: 220 ± 2 kJ/mol
reaction energy: 85 ± 2 kJ/mol

reactant: [SiH3]c1cnc[nH]1
product: [SiH2]=C1C=NCN1
barrier: 332 ± 2 kJ/mol
reaction energy: 176 ± 2 kJ/mol

reactant: NC(=O)c1cnc[nH]1
product: N=C(O)c1cnc[nH]1
barrier: 194 ± 2 kJ/mol
reaction energy: 55 ± 2 kJ/mol

reactant: NC(=O)c1cnc[nH]1
product: NC(=O)C1=NCN=C1
barrier: 220 ± 2 kJ/mol
reaction energy: 74 ± 2 kJ/mol

reactant: NC(=O)c1cnc[nH]1
product: N=C([O-])C1=[NH+]C=NC1
barrier: 300 ± 3 kJ/mol
reaction energy: 220 ± 2 kJ/mol

reactant: NC(=O)c1cnc[nH]1
product: N=C=O.c1c[nH]cn1
barrier: 314 ± 2 kJ/mol
reaction energy: 90 ± 2 kJ/mol

reactant: CSc1cnc[nH]1
product: CSC1=NCN=C1
barrier: 210 ± 2 kJ/mol
reaction energy: 39 ± 2 kJ/mol

reactant: CSc1cnc[nH]1
product: CSC1C=NC=N1
barrier: 214 ± 2 kJ/mol
reaction energy: 69 ± 2 kJ/mol

reactant: CSc1cnc[nH]1
product: C1=NCNC12CS2
barrier: 338 ± 2 kJ/mol
reaction energy: 90 ± 2 kJ/mol

reactant: Clc1cnc[nH]1
product: ClC1=NCN=C1
barrier: 209 ± 2 kJ/mol
reaction energy: 50 ± 2 kJ/mol

reactant: Clc1cnc[nH]1
product: ClC1C=NC=N1
barrier: 228 ± 2 kJ/mol
reaction energy: 75 ± 2 kJ/mol

reactant: Clc1cnc[nH]1
product: [CH]/N=C\C(=N)Cl
barrier: 254 ± 2 kJ/mol
reaction energy: 230 ± 2 kJ/mol

reactant: Cc1ccc(-c2cnc[nH]2)cc1
product: Cc1ccc(C2C=NC=N2)cc1
barrier: 219 ± 4 kJ/mol
reaction energy: 88 ± 4 kJ/mol

reactant: C=C(C)c1cnc[nH]1
product: C=C(C)C1=NCN=C1
barrier: 216 ± 2 kJ/mol
reaction energy: 61 ± 2 kJ/mol

reactant: C=C(C)c1cnc[nH]1
product: CC(C)=C1C=NC=N1
barrier: 220 ± 2 kJ/mol
reaction energy: 41 ± 2 kJ/mol

reactant: C=C(C)c1cnc[nH]1
product: C=C(C)C1C=NC=N1
barrier: 223 ± 2 kJ/mol
reaction energy: 89 ± 2 kJ/mol

reactant: C=C(C)c1cnc[nH]1
product: [C-]#[N+]/C=C(\N)C(=C)C
barrier: 357 ± 2 kJ/mol
reaction energy: 144 ± 3 kJ/mol

reactant: COCc1cnc[nH]1
product: COCC1=NCN=C1
barrier: 219 ± 2 kJ/mol
reaction energy: 67 ± 2 kJ/mol

reactant: COCc1cnc[nH]1
product: COCC1C=NC=N1
barrier: 222 ± 2 kJ/mol
reaction energy: 74 ± 2 kJ/mol

reactant: COCc1cnc[nH]1
product: C=C1CN=CN1.C=O
barrier: 249 ± 3 kJ/mol
reaction energy: 119 ± 2 kJ/mol

reactant: COc1cnc[nH]1
product: COC1=NCN=C1
barrier: 208 ± 2 kJ/mol
reaction energy: 17 ± 2 kJ/mol

reactant: COc1cnc[nH]1
product: COC1C=NC=N1
barrier: 233 ± 2 kJ/mol
reaction energy: 80 ± 2 kJ/mol

reactant: COc1cnc[nH]1
product: C1=NCNC12CO2
barrier: 387 ± 2 kJ/mol
reaction energy: 115 ± 2 kJ/mol